Computed reactions and barriers (gas phase, electronic energies; relative to separate molecules; closed-shell steps only; machine-learned potential, ±0.7 kcal/mol)

COC[N:1]=[C:2]=S.CP(C)[CH3:3] → COC[NH:1][C:2](=S)[CH2:3]P(C)C (addition): broken C3–H4; formed N1–H4, C2–C3; ΔE = -16.6 kcal/mol, activation energy 78.7 kcal/mol

COCN=[C:1]=[S:2].CP(C)[CH3:3] → COC/N=[C:1](\[SH:2])[CH2:3]P(C)C (addition): broken C3–H4; formed C1–C3, S2–H4; ΔE = -5.0 kcal/mol, activation energy 79.0 kcal/mol

---

CP(C)[CH3:3].NCN=[C:1]=[S:2] → CP(C)[CH2:3]/[C:1](=N\CN)[SH:2] (addition): broken C3–H4; formed C1–C3, S2–H4; ΔE = -0.8 kcal/mol, activation energy 77.3 kcal/mol

---

CN(C)CN=[C:1]=[S:2].CP(C)[CH3:3] → CN(C)C/N=[C:1](/[SH:2])[CH2:3]P(C)C (addition): broken C3–H4; formed C1–C3, S2–H4; ΔE = -1.1 kcal/mol, activation energy 79.6 kcal/mol